Substituent effects on [R]C1CN1, computed (gas phase, electronic energies; closed-shell steps only; lowest routes found; from a machine-learned potential)

R = ethyl: CCC1CN1 → CCC(C)=N

barrier, kJ/mol
FCC1CN1 → CC(=N)CF: 266 ± 9
FC1CN1 → CC(=N)F: 251 ± 9
COC(=O)C1CN1 → COC(=O)C(C)=N: 286 ± 9
CCC1CN1 → CCC(C)=N: 257 ± 9
ClCC1CN1 → CC(=N)CCl: 266 ± 9
CC(=O)OC1CN1 → CC(=N)OC(C)=O: 251 ± 9
FC(F)(F)OC1CN1 → CC(=N)OC(F)(F)F: 274 ± 9
c1coc(C2CN2)c1 → CC(=N)c1ccco1: 276 ± 9